Computed reactant, transition state and product (gas phase, electronic energies; ±0.4 kcal/mol)

C=CC(N)(Cl)Cl → C=CC(=N)Cl.Cl (loss of hydrogen chloride)

Reactant (Å):
C 0.8 0.6 1.6
C 0.5 0.6 0.3
C -0.2 -0.5 -0.4
N -1.4 -0.1 -1.0
Cl -0.6 -1.9 0.6
Cl 1.0 -1.1 -1.7
H 0.6 -0.3 2.2
H 1.3 1.4 2.0
H 0.7 1.5 -0.3
H -1.2 0.7 -1.6
H -1.8 -0.8 -1.6

Transition state (Å), 22.0 kcal/mol above it:
C 0.9 0.5 1.6
C 0.3 0.6 0.4
C -0.6 -0.4 -0.1
N -1.3 -0.2 -1.2
Cl -0.8 -1.9 0.7
Cl 1.3 -0.4 -2.1
H 0.7 -0.4 2.2
H 1.5 1.3 2.0
H 0.5 1.4 -0.2
H -0.9 0.4 -1.9
H -1.9 -1.0 -1.5

Product (Å), at -3.0 kcal/mol:
C 0.8 0.4 1.8
C 0.4 0.3 0.6
C -0.6 -0.6 0.0
N -0.9 -0.7 -1.2
Cl -1.3 -1.8 1.2
Cl 0.5 1.4 -3.1
H 0.4 -0.3 2.6
H 1.5 1.1 2.1
H 0.8 1.0 -0.2
H -0.1 0.5 -2.4
H -1.6 -1.4 -1.4

Bond lengths, start to saddle to product (Å; atoms in order): C3–Cl6 1.84, 2.77, 3.92; N4–H10 1.01, 1.02, 1.86; Cl6–H10 2.91, 2.41, 1.31